Computed activation energies (electronic energies, gas phase; relative to separate molecules; from a machine-learned potential)

Start: CN(N)[C@@H]1[C@@H](S)N1C

| product | barrier (kcal/mol) | kind |
|---|---|---|
| CNC(C=S)N(C)N | 30 ± 1 |  |
| CN(N)CN(C)C=S | 60 ± 1 |  |
| C=N[C@@H]1[C@@H](S)N1C.N | 67 ± 2 | loss of ammonia |

Start: C=C/C=C/OC.Fc1ccc(CBr)cc1

| product | barrier (kcal/mol) | kind |
|---|---|---|
| CO/C=C/[C@@H]1C[C@@H]2C=C(CBr)[C@H]1C=C2F | 38 ± 1 | [4+2] cycloaddition |
| C=C(/C=C/OC)C1C=C(F)CC=C1CBr | 69 ± 1 | addition |
| C=C=C[C@@H](OC)[C@@H]1C=C(CBr)C=C[C@H]1F | 69 ± 1 | addition |

Start: C=C(N)[C@@H](C)[C@@H](C)N=O

| product | barrier (kcal/mol) | kind |
|---|---|---|
| CC1=NO[C@@](C)(N)[C@H]1C | 42 ± 1 |  |
| C=C(N)C(C)/C(C)=N\O | 68 ± 1 | [1,3] hydrogen shift |

Start: Clc1ccc(CBr)cc1.O=[O+][O-]

| product | barrier (kcal/mol) | kind |
|---|---|---|
| ClC1=C[C@@H]2OOO[C@]2(CBr)C=C1 | 11 ± 1 | cycloaddition |
| Cl[C@@]12C=CC(CBr)=C[C@@H]1OOO2 | 17 ± 1 | cycloaddition |
| OOOc1cc(Cl)ccc1CBr | 34 ± 2 | addition |